Computed activation energies (gas phase, no zero-point energy; relative to the pair in contact; from a machine-learned potential)

reaction, barrier (kcal/mol)
C=Cc1ccc(C)cc1.C=[NH2+]>>C=CC1=C[C@@H]2[NH2+]C[C@H]1C=C2C  17.0 ± 0.8
C=Cc1ccc(C)cc1.C=[NH2+]>>C/C=C1\C=CC(C)=CC1C=[NH2+]  63.1 ± 0.9
C=CN.[CH2-]C#N>>C=C[NH-].CC#N  7.7 ± 0.4
C=CN.[CH2-]C#N>>[CH2-]C(N)CC#N  25.2 ± 0.4
C=CN.[CH2-]C#N>>N#CCC[CH-]N  31.3 ± 0.4
C=CN.[CH2-]C#N>>CC#N.[CH-]=CN  32.3 ± 0.4
C=CC1CO1.[OH-]>>C=C[C-]1CO1.O  8.6 ± 0.2
C=CC1CO1.[OH-]>>C=[C-]C1CO1.O  8.7 ± 0.2
C=CC1CO1.[OH-]>>C=CC([O-])CO  10.9 ± 0.2
C=CC1CO1.[OH-]>>C=CC1[CH-]O1.O  11.8 ± 0.3
C=CC1CO1.[OH-]>>C=CC(O)C[O-]  12.4 ± 0.2
C=CC1CO1.[OH-]>>C=C[CH-]OCO  48.3 ± 0.2
C=CC(C)C.[N-]=[N+]=[N-]>>CC(C)C1C[N-]N=N1  30.0 ± 0.6
C=CC(C)C.[N-]=[N+]=[N-]>>C=CC(C)N=[N+]=[N-].[CH3-]  87.0 ± 0.6
C=CS(C)=O.C[O-]>>C=C=S(C)[O-].CO  3.4 ± 0.5
C=CS(C)=O.C[O-]>>C=CS(=C)[O-].CO  11.9 ± 0.5
C=CS(C)=O.C[O-]>>CO.[CH-]=CS(C)=O  14.2 ± 0.5
C=CS(C)=O.C[O-]>>C=CS[O-].COC  29.8 ± 0.5
C=C.[OH3+]>>CC[OH2+]  10.8 ± 0.2
C=CCOC.C[O-]>>C=C[CH-]OC.CO  7.6 ± 0.3
C=CCOC.C[O-]>>C=[C-]COC.CO  11.5 ± 0.3
C=CCOC.C[O-]>>C=CCC[O-].CO  36.9 ± 0.3
C=CCOC.C[O-]>>COCOC.[CH-]=C  61.7 ± 0.3
C=CCc1ccccc1.C[O-]>>C=C[CH-]c1ccccc1.CO  5.7 ± 0.4